Calculated relative energies of isomers, kcal/mol (electronic energies, gas phase; best shapes found; ±0.6 kcal/mol)

| isomer | energy |
|---|---|
| C=[B-]1CCSC(C)=[N+]1C | 0.0 |
| C=NC1(C)SCCB1C | 0.1 |
| C=NC(=C)B(C)CCS | 18.2 |
| C=NC(=C)SCCBC | 28.0 |
| C=NC1(C)[SH+]CC=[B-]1C | 47.9 |

| isomer | energy |
|---|---|
| CCOc1cc[nH]c1C | 0.0 |
| CCOC1=CCN=C1C | 4.9 |
| C=C1NCC=C1OCC | 14.6 |